Calculated relative energies of isomers, eV (electronic energies, gas phase; best shapes found; machine-learned potential, ±0.03 eV)

isomer,energy
CC(C)(CBr)SNCl,0.00
CC(C)(Br)CSNCl,0.01
CCC(C)(Br)SNCl,0.10

---

isomer,energy
C[C@H]1CC[C@H]2NN1CO2,0.00
C1CCN2COC(C1)N2,0.08
C[C@H]1[C@@H]2NN(CO2)[C@@H]1C,0.19
C=CC(N)OC/N=C/C,0.32
C=C/C=N/N(CC)CO,0.87
C=CC1NN(CC)CO1,0.97

---

isomer,energy
O=C(CCl)C(O)PF,0.00
O=C(CF)C(O)PCl,0.14
O[C@H]1PO[C@@]1(Cl)CF,0.80

---

isomer,energy
CC1C=C=NCCC1,0.00
CCC(C)=C=C=NC,0.51
C=NC#CC(C)CC,0.56
CN=C=C1[C@H](C)[C@H]1C,0.78
CN=C=C1[C@H](C)[C@@H]1C,0.82

---

isomer,energy
C=C1O[C@](C)(F)C[C@H](O)S1,0.00
C=C1O[C@](C)(F)[C@H](CO)S1,0.08
CC(=S)OC(C)(F)/C=C/O,0.42

---

isomer,energy
CC1(C)NCOC1(C)F,0.00
C=C(C)C(C)(F)OCN,0.70
C/C(CF)=C(/C)OCN,1.18